Loss of ketene: 5 computed examples (gas phase, no zero-point energy; products apart; closed-shell steps only; from a machine-learned potential, ±0.6 kcal/mol)

reaction energy in kcal/mol
C=C(O)N(CC)C(=C)O → C=C(O)NCC.C=C=O: 13.1
C=C(O)N1N=CCC(OC)S1 → C=C=O.COC1CC=NNS1: 16.6
[N-]=[N+]=NCC=O → C=C=O.[N-]=[N+]=N: 13.0
CC(=O)PC#CCl → C=C=O.P=C=CCl: 21.0
C/C=C/C=N/C(C)=O → C/C=C/C=N.C=C=O: 32.8